Loss of methanethiol: 6 computed examples (gas phase, electronic energies; products apart; closed-shell steps only)

barrier, reaction energy in kJ/mol
CC[C@@H](CF)[C@@H](CC)SC → CC/C=C(\CC)CF.CS: 308 ± 3, 89 ± 3
N/C=C/C(O)CS → CS.N/C=C/C=O: 328 ± 2, 36 ± 2
COC1(SC)CC=CN1 → COC1=NC=CC1.CS: 158 ± 3, 34 ± 3
CSC(=O)N(CO)C(C)N → CC1NC(=O)N1CO.CS: 258 ± 3, 99 ± 3
CC[C@@H](CF)[C@@H](CC)SC → C/C=C/C(CC)CF.CS: 315 ± 9, 88 ± 3
CN/C=C(/O)SC → CNC=C=O.CS: 219 ± 2, 99 ± 2